Calculated reactions, lowest barriers found (gas phase, no zero-point energy; products apart; machine-learned potential)

reactant: COCC(=O)S/C(Br)=C\Br
product: COCC(=O)C(Br)C(=S)Br
barrier: 1.98 ± 0.03 eV
reaction energy: 0.09 ± 0.03 eV

reactant: COCC(=O)S/C(Br)=C\Br
product: COCC(=O)Br.S=C=CBr
barrier: 2.03 ± 0.03 eV
reaction energy: 0.99 ± 0.03 eV

reactant: COCC(=O)S/C(Br)=C\Br
product: COCC(=S)O/C(Br)=C\Br
barrier: 2.31 ± 0.03 eV
reaction energy: 0.63 ± 0.03 eV

reactant: COCC(=O)S/C(Br)=C\Br
product: COC=C=O.S=C(Br)CBr
barrier: 2.71 ± 0.03 eV
reaction energy: 1.59 ± 0.03 eV

reactant: COCC(=O)S/C(Br)=C\Br
product: Br.COCC(=O)SC#CBr
barrier: 2.82 ± 0.03 eV
reaction energy: 1.67 ± 0.03 eV

reactant: COCC(=O)S/C(Br)=C\Br
product: C=C(O)S/C(Br)=C\Br.C=O
barrier: 2.93 ± 0.03 eV
reaction energy: 1.08 ± 0.03 eV

reactant: COCC(=O)S/C(Br)=C\Br
product: CO/C=C(/O)S/C(Br)=C\Br
barrier: 3.19 ± 0.03 eV
reaction energy: 0.74 ± 0.03 eV

reactant: COCC(=O)S/C(Br)=C\Br
product: C.O=CC(=O)S/C(Br)=C\Br
barrier: 3.97 ± 0.09 eV
reaction energy: 0.18 ± 0.03 eV

reactant: O=COC1(OO)CNCO1
product: O=CO.OOC1=CNCO1
barrier: 1.48 ± 0.03 eV
reaction energy: 1.26 ± 0.03 eV

reactant: O=COC1(OO)CNCO1
product: O=COOC1(O)CNCO1
barrier: 2.47 ± 0.03 eV
reaction energy: -0.18 ± 0.03 eV

reactant: O=COC1(OO)CNCO1
product: OO[C@@]12CN(CO1)[C@@H](O)O2
barrier: 3.40 ± 0.03 eV
reaction energy: 0.70 ± 0.03 eV

reactant: C[C@@]1(N)C[C@@](C)(F)O1
product: C=C(C)N.CC(=O)F
barrier: 1.22 ± 0.02 eV
reaction energy: 0.17 ± 0.02 eV

reactant: C[C@@]1(N)C[C@@](C)(F)O1
product: C=C(C)F.CC(N)=O
barrier: 2.57 ± 0.02 eV
reaction energy: 0.17 ± 0.02 eV